Calculated reaction path (gas phase, electronic energies; machine-learned potential, ±0.03 eV)

O=C(CB(O)O)C(O)Cl → Cl.O=CC(=O)CB(O)O (loss of hydrogen chloride)

15
reactant, positions in Å
C 1.205 -1.644 0.337
O 0.890 -1.536 1.674
C 0.763 -0.442 -0.491
O 1.592 0.152 -1.149
C -0.673 -0.019 -0.438
Cl 0.445 -3.091 -0.425
B -0.840 1.541 -0.179
O 0.056 2.443 -0.640
O -1.943 1.951 0.500
H 2.279 -1.768 0.252
H -0.064 -1.465 1.773
H -1.081 -0.208 -1.436
H -1.270 -0.618 0.249
H 0.796 2.007 -1.081
H -1.977 2.907 0.575

15
transition state, 1.77 eV above the reactant
C 1.369 -1.344 0.672
O 0.788 -2.019 1.561
C 0.728 -0.451 -0.369
O 1.507 -0.006 -1.194
C -0.671 0.046 -0.186
Cl -0.130 -2.973 -0.752
B -0.755 1.635 -0.220
O 0.091 2.395 -0.955
O -1.744 2.217 0.504
H 2.448 -1.240 0.764
H -0.049 -2.386 1.058
H -1.247 -0.321 -1.039
H -1.141 -0.368 0.703
H 0.747 1.856 -1.412
H -1.758 3.170 0.387

15
product, 0.32 eV relative to the reactant
C 1.705 -1.325 0.660
O 1.003 -2.215 1.074
C 1.160 -0.080 -0.036
O 1.992 0.629 -0.572
C -0.310 0.163 -0.034
Cl -1.820 -3.279 -0.191
B -0.766 1.650 -0.357
O 0.056 2.580 -0.898
O -2.057 1.965 -0.079
H 2.802 -1.352 0.731
H -0.779 -2.916 0.466
H -0.745 -0.500 -0.794
H -0.742 -0.200 0.901
H 0.943 2.223 -1.028
H -2.262 2.870 -0.323

Bond lengths, start to saddle to product (Å; atoms in order): C1-Cl6 1.80, 2.63, 4.12; O2-H11 0.96, 1.04, 2.01; Cl6-H11 2.78, 1.90, 1.28